[R]CC(=O)OC(C)CC(C)=O: calculated barriers for 5 substituents R (electronic energies, gas phase; products apart; lowest routes found; machine-learned potential, ±0.8 kcal/mol)

R = methoxy: COCC(=O)OC(C)CC(C)=O → C=CCC(C)=O.COCC(=O)O

R,barrier / kcal/mol,reaction energy / kcal/mol
fluoro,50.5,19.9
chloromethyl,52.2,19.8
methoxy,52.3,19.7
acetoxy,52.4,20.2
methylthio,53.2,19.6